[4+2] cycloaddition, calculated barrier and reaction energy (gas phase, no zero-point energy; relative to separate molecules; closed-shell steps only; ±4 kJ/mol)

(barrier, reaction energy; kJ/mol)
C=CC=C.CS(=O)C1=CC(=O)C=CC1=O>>CS(=O)C1=CC(=O)C2CC=CCC2C1=O  66  -173
C#C/C(C)=C/Cl.CC1=CC12NS2>>CC1=C=C[C@@H]2[C@](C)([C@@H]1Cl)[C@@]21NS1  76  -170
C#C/C(C)=C/Cl.CC1=CC12NS2>>CC1=C=C[C@@]2(C)[C@@H]([C@H]1Cl)[C@@]21NS1  84  -172
C=CC=C.O=C1C=CC(=O)C(c2cccs2)=C1>>O=C1C=CC2(CC=CCO2)C(c2cccs2)=C1  98  -77
O=C1C=CC(=O)C(C2CO2)=C1.c1c[nH]cn1>>O=C1C([C@H]2CO2)=CC(=O)[C@H]2[C@@H]1[C@H]1C=N[C@@H]2N1  100  -4
O=C1C=CC(=O)C(Cl)=C1.c1cc[nH]c1>>O=C1C=C(Cl)C2=C[C@@H]1[C@H]1C=CN[C@H]1O2  248  204